Isomers, calculated energies in kJ/mol (electronic energies, gas phase; best shapes found; from a machine-learned potential, ±2 kJ/mol)

isomer,energy
C=C1CO[C@H](O)[C@]1(C)CC,0
CCC1(C)COC/C1=C\O,31
CCC1(C)COC/C1=C/O,35
C=C(CO)C(C)(C=O)CC,37
CC[C@](C)(C=O)[C@@]1(C)CO1,65

---

isomer,energy
COC1(C=C=CO[SiH2]Br)CC1,0
CCC(=C=C=C(O)[SiH2]Br)OC,57
COC1(C#CC(O)[SiH2]Br)CC1,109
COC1(/C=C2/OC2[SiH2]Br)CC1,127
COC1(/C=C(\C=[OH+])[SiH-]Br)CC1,164